Computed reactions and their energies (gas phase, electronic energies; relative to separate molecules; machine-learned potential, ±0.8 kcal/mol)

Reactant: C=C=C(C)OP.NC1=CC(F)N1
Product: C/C(OP)=C(/C)[C@H]1C(=N)N[C@@H]1F
Reaction energy: -54 kcal/mol

Reactant: C=C=C(C)OP.NC1=CC(F)N1
Product: C/C(OP)=C(/C)[C@H]1C(N)=N[C@H]1F
Reaction energy: -53 kcal/mol

Reactant: C=C=C(C)OP.NC1=CC(F)N1
Product: C=C[C@](C)(OP)[C@@H]1C(N)=N[C@@H]1F
Reaction energy: -48 kcal/mol

Reactant: C=C=C(C)OP.NC1=CC(F)N1
Product: C/C(OP)=C(\C)[C@H]1C(=N)N[C@@H]1F
Reaction energy: -55 kcal/mol

Reactant: C=C=C(C)OP.NC1=CC(F)N1
Product: C#C[C@](C)(OP)[C@@]1(N)C[C@H](F)N1
Reaction energy: -23 kcal/mol